Calculated reaction path (gas phase, no zero-point energy; ±0.5 kcal/mol)

CC(N)(Br)C(=S)S → Br.CC(=N)C(=S)S (loss of hydrogen bromide)

Reactant (Å):
C -0.025 -1.533 -0.460
C -0.360 -0.133 0.001
N -0.520 -0.101 1.404
Br -2.093 0.384 -0.956
C 0.612 0.934 -0.497
S 1.460 0.789 -1.874
S 0.717 2.323 0.559
H 0.039 -1.581 -1.542
H -0.796 -2.218 -0.113
H 0.935 -1.820 -0.030
H -0.907 0.768 1.746
H -1.107 -0.860 1.721
H 1.489 3.024 -0.277

Transition state (Å), 22.5 kcal/mol above it:
C 0.249 -1.673 -0.259
C -0.051 -0.291 0.179
N -0.868 -0.080 1.160
Br -2.408 1.233 -0.983
C 0.676 0.858 -0.431
S 1.458 0.692 -1.849
S 0.758 2.255 0.613
H 0.049 -1.733 -1.327
H -0.364 -2.394 0.275
H 1.306 -1.889 -0.115
H -1.338 0.833 1.178
H -1.391 -0.856 1.537
H 1.369 3.021 -0.299

Product (Å), at +7.5 kcal/mol:
C 0.483 -1.859 -0.267
C 0.075 -0.437 -0.040
N -0.968 -0.069 0.599
Br -3.187 2.312 1.525
C 0.940 0.656 -0.598
S 2.309 0.339 -1.422
S 0.316 2.246 -0.263
H 0.547 -2.066 -1.334
H -0.237 -2.530 0.194
H 1.472 -2.041 0.150
H -2.135 1.435 1.088
H -1.493 -0.872 0.942
H 1.325 2.861 -0.894

Changing bonds at start, saddle and product (Å; atoms numbered as listed): C2–Br4 2.05, 3.04, 4.54; N3–H11 1.01, 1.03, 1.97; Br4–H11 2.98, 2.45, 1.44